Calculated relative energies of isomers, eV (gas phase, electronic energies; best shapes found; machine-learned potential, ±0.02 eV)

CC(=S)/C(C#N)=C/O  0.00
C=C(S)/C(C#N)=C/O  0.25
C=C1SC(=N)/C1=C\O  0.48
N#CC1=C(S)CC1O  0.66
C=C(S)C(=C=N)C=O  1.02
C=c1s[nH+][c-]/c1=C\O  1.82

---

CC(=N)COC=O  0.00
CC1=NC(O)OC1  0.06
C/C(CO)=N/C=O  0.32

---

C=C/N=C(/NC(C)F)OP  0.00
C[C@@H](F)/[NH+]=C1/N[C@@]1(C)P[O-]  1.41
C=C1N[C@]1(N[C@@H](C)F)OP  1.44
C=C([NH-])/C(=[NH+]/C(C)F)OP  1.49

---

O=CCCC(=O)CC(=O)O  0.00
O=C(O)CC(=O)OC1CC1  0.47
O=C(C=C(O)O)OC1CC1  0.81

---

C#CN(N)C(C#N)CO  0.00
C#CN(N)C1COC1=N  0.51
C#CN(N)CCOC#N  0.63
N=C=CCOC=C=NN  0.65
NN1[C]CN=C2OCC21  0.65
C=[C-][N+](=N)C1COC1=N  1.17
C=[C-]/[N+](N)=C\COC#N  1.54
N=C1OCC1N1[C-]=C[NH2+]1  2.48

---

NC1=CCSCC1  0.00
C=CC(=N)CCS  0.68
C/C=C(N)\C=C\S  0.69
C=C/C(N)=C\CS  0.77
NC1=CCC1CS  1.02

---

CC(=O)/C=C(\N)OO  0.00
C/C(O)=C\C(=N)OO  0.32
C=C(O)/C=C(\N)OO  0.86

---

C=NC1=C(C)CN(C)C1  0.00
C=C1CN(C)C/C1=N/C  0.04
C=[N+]1CC(C)=C([N-]C)C1  1.87

---

N=C(C=S)/N=C/NN  0.00
NNC1N=C(N)C1=S  0.45
NN/C=N/C(N)=C=S  0.67
N/N=C/NC(N)=C=S  0.81
N=C([C]S)/N=C/NN  1.90

---

CC[C@H]1C(Br)=CC(=O)[C@]1(C)Br  0.00
C#C[C@H](CC)[C@@](C)(Br)C(=O)Br  1.33
C#CC(CC)C(=O)C(C)(Br)Br  1.67
CCC=C=CO/C(Br)=C(/C)Br  2.53